Partners for C#CC1CC1: lowest computed barriers found (gas phase, electronic energies; relative to separate molecules; closed-shell steps only; machine-learned potential)

barrier and reaction energy in kJ/mol
hydrogen fluoride → C=C(F)C1CC1   194 ± 2   -117 ± 2
methyl vinyl ether → COCCC=C=C1CC1   153 ± 2   -49 ± 2
boron trifluoride → FB(F)/C=C(\F)C1CC1   117 ± 3   -3 ± 3
hydroxylamine → NO/C=C/C1CC1   214 ± 2   -121 ± 2
vinyl alcohol → C=C(CC=O)C1CC1   110 ± 1   -187 ± 1
furan → C1=C[C@H]2O[C@@H]1C=C2C1CC1   119 ± 2   -53 ± 2
ozone → C1=C(C2CC2)OOO1   31 ± 1   -265 ± 1
pyridine → C1=C[C@H]2C=N[C@@H]1C=C2C1CC1   142 ± 3   -55 ± 3
1,3-butadiene → C1=CCC(C2CC2)=CC1   106 ± 2   -245 ± 2
hydrogen chloride → C=C(Cl)C1CC1   140 ± 2   -129 ± 2
nitrone → CN1CC=C(C2CC2)O1   57 ± 3   -197 ± 3
silane → [SiH3]/C=C/C1CC1   220 ± 2   -179 ± 2
phenol → O=C1C=CC=CC1/C=C/C1CC1   147 ± 2   -68 ± 2
1-methoxybutadiene → CO/C=C\C(C)C=C=C1CC1   162 ± 2   -54 ± 2